Computed reactant, transition state and product (gas phase, electronic energies; machine-learned potential, ±0.6 kcal/mol)

C[Si](C)(C)CC(=O)CO → C=C(CO)O[Si](C)(C)C ([1,3] shift of a group)

Reactant (Å):
C 2.461 0.501 -1.194
O 2.580 1.274 -0.017
C 1.035 0.187 -1.634
O 0.872 -0.638 -2.511
C -0.093 0.899 -0.966
Si -0.863 -0.168 0.399
C 0.462 -0.739 1.593
C -1.662 -1.643 -0.407
C -2.119 0.865 1.309
H 2.912 1.081 -1.998
H 3.005 -0.443 -1.128
H 2.397 0.707 0.733
H -0.879 1.064 -1.704
H 0.237 1.847 -0.544
H 0.893 0.098 2.149
H 0.034 -1.423 2.328
H 1.264 -1.280 1.086
H -2.493 -1.331 -1.042
H -2.049 -2.341 0.336
H -0.947 -2.172 -1.038
H -1.655 1.738 1.770
H -2.600 0.284 2.098
H -2.898 1.218 0.633

Transition state (Å), 33.6 kcal/mol above it:
C 2.383 1.020 -1.146
O 2.708 2.314 -0.694
C 0.928 0.672 -1.041
O 0.583 -0.531 -1.338
C -0.084 1.453 -0.503
Si -0.695 -0.550 0.171
C 0.575 -1.294 1.319
C -1.749 -1.778 -0.766
C -1.975 0.230 1.330
H 2.636 0.966 -2.205
H 2.960 0.244 -0.637
H 2.735 2.302 0.264
H -1.021 1.406 -1.052
H 0.109 2.387 0.002
H 1.130 -0.515 1.846
H 0.059 -1.886 2.078
H 1.283 -1.937 0.800
H -2.357 -1.265 -1.515
H -2.433 -2.289 -0.088
H -1.137 -2.511 -1.288
H -1.529 0.965 2.002
H -2.444 -0.548 1.939
H -2.769 0.730 0.771

Product (Å), at -11.1 kcal/mol:
C 2.130 0.989 -1.087
O 2.968 2.083 -0.792
C 0.679 1.215 -0.775
O -0.063 0.097 -1.032
C 0.163 2.361 -0.334
Si -0.772 -0.853 0.133
C 0.511 -1.318 1.399
C -1.395 -2.335 -0.788
C -2.174 0.047 0.961
H 2.231 0.796 -2.155
H 2.451 0.080 -0.566
H 2.919 2.245 0.152
H -0.894 2.460 -0.143
H 0.803 3.218 -0.207
H 0.945 -0.431 1.864
H 0.064 -1.920 2.193
H 1.318 -1.900 0.953
H -2.149 -2.049 -1.521
H -1.847 -3.052 -0.102
H -0.584 -2.838 -1.315
H -1.819 0.908 1.527
H -2.688 -0.618 1.657
H -2.905 0.396 0.230

Changing bonds at start, saddle and product (Å; atoms numbered as listed): C5–Si6 1.89, 2.20, 3.38; O4–Si6 3.42, 1.98, 1.66